Calculated relative energies of isomers, kcal/mol (gas phase, no zero-point energy; best shapes found; ±0.6 kcal/mol)

isomer,energy
CCC12CP1SC(C)=N2,0.0
C/C=C1/CPSC(C)=N1,7.4
C=C1N=C(C)SPC1C,9.3
C/C=C(CP=S)\N=C\C,22.9
CC(=S)/N=C1\CPC1C,29.4
C[C@@H]1C2=N[C@@]1(C)SPC2,42.8

---

isomer,energy
CC1NCC=CO1,0.0
C/C=N/CCC=O,2.7
C/C=N\CCC=O,5.7
C=CO/C=C\CN,24.3